Isomers by computed energy, kcal/mol (electronic energies, gas phase; best shapes found; from a machine-learned potential, ±0.7 kcal/mol)

O=CNCC(S)=C(O)O  0.0
O=C(O)C(=S)CNCO  11.2
OC1(O)OCNCC1=S  13.2
OC1(O)OCN2CC21S  32.2

C=C/C=N/C(C)(F)CCC=N  0.0
C/C=C/N1N=CCCC1(C)F  3.5
CC/C=N\N=C/C/C=C(/C)F  20.8
C=C(F)CC/C=N\N=C/CC  22.8
C/C=C/[NH+]1N=CC[CH-]C1(C)F  81.7

C#CSC(=O)/N=C(\C)OC  0.0
C#C/[S+]=N/C([O-])=C(/C)OC  49.3
C#CSN1C(=O)C1(C)OC  49.3

CCO[C@@H]1[C@H](O)CCN1C=O  0.0
O[C@@H]1CCN2[C@H](O)CCO[C@H]12  7.2
O=CCCO[C@H]1NCC[C@H]1O  17.0
O=CCCN1COCCC1O  20.0

CN1COCC(N)C1  0.0
CN(C)COCC=N  18.9
CN1CO[CH-]C([NH3+])C1  70.7

C=C(C)CC(C#N)(NC)NS  0.0
C=C(C)C/N=C/C(=N/C)NS  8.2
CNC1=C=NCC(C)CN1S  33.6
C=C(C)CN=C=C(NC)NS  35.6

C/C(F)=C1\C(=O)[C@@H](S)C[C@@H]1C  0.0
C/C(F)=C1/[C@@H](C)CC(=S)[C@@H]1O  13.9
C=C(F)[C@@]12[C@@H](O)[C@]1(S)C[C@@H]2C  47.3

CC(S)(NO)C(=N)Br  0.0
C[C@@](S)(N=O)[C@@H](N)Br  3.2
C[C@@]1([C@@H](N)Br)SN1O  11.3
C[C@@H](N)[C@](S)(Br)N=O  12.5
C[C@@]([S-])([NH+]=O)[C@@H](N)Br  21.8

CC[C@@H]1OB(O)C[C@@]1(C)F  0.0
CC[C@@]1(O)OBC[C@@]1(C)F  40.4
CCC(=O)C(C)(F)CBO  43.3
C/C=C(\O)C(C)(F)CBO  54.5
C/C=C(/O)C(C)(F)CBO  57.0

CC1=C(C)C2(CS2)CC1=S  0.0
C=C1C(=S)CC(CS)=C1C  6.6
C=C1C(C)=C(CS)[C@@H]2S[C@H]12  11.0